Computed reactions and their energies (gas phase, electronic energies; reactants and products apart; machine-learned potential, ±2 kJ/mol)

{
 "reactant": "CN(NO)C(C)(N)S",
 "reactions_kj_mol": [
  {
   "product": "C[NH+](NO)C(C)(N)[S-]",
   "reaction_energy": 46,
   "type": "[1,3] hydrogen shift"
  },
  {
   "product": "CC(N)=S.CNNO",
   "reaction_energy": 25
  },
  {
   "product": "CC(=S)N(C)NO.N",
   "reaction_energy": -6,
   "type": "loss of ammonia"
  },
  {
   "product": "CNC(C)(N)S.N=O",
   "reaction_energy": 59
  },
  {
   "product": "C.CN(NO)C(N)=S",
   "reaction_energy": -30,
   "type": "loss of methane"
  }
 ]
}

* * *

{
 "reactant": "CC(=O)/N=C/S.P[C@]12C[C@H]1CO2",
 "reactions_kj_mol": [
  {
   "product": "C/C(=N/CS)OP[C@]12C[C@H]1CO2",
   "reaction_energy": -65,
   "type": "addition"
  },
  {
   "product": "C/C(O)=N/[C@H](S)[C@@H]1O[C@@]2(P)C[C@@H]12",
   "reaction_energy": -87,
   "type": "addition"
  },
  {
   "product": "C[C@H](/N=C/S)OP[C@]12C[C@H]1CO2",
   "reaction_energy": -66,
   "type": "addition"
  },
  {
   "product": "CC(=O)N[C@H](S)P[C@]12C[C@H]1CO2",
   "reaction_energy": -116,
   "type": "addition"
  },
  {
   "product": "C/C(=N/CS)O[C@]12CO[C@@]1(P)C2",
   "reaction_energy": 18,
   "type": "addition"
  }
 ]
}

* * *

{
 "reactant": "[BH3-]C=C=[O+]C(C)=O",
 "reactions_kj_mol": [
  {
   "product": "B/C=C/OC(C)=O",
   "reaction_energy": -248,
   "type": "[1,3] hydrogen shift"
  },
  {
   "product": "C=C1[BH2-][O+]=C(C)O1",
   "reaction_energy": -302
  },
  {
   "product": "BC=C=O.CC=O",
   "reaction_energy": -178,
   "type": "loss of acetaldehyde"
  },
  {
   "product": "BC#COC(C)=O.[H][H]",
   "reaction_energy": -12,
   "type": "loss of hydrogen"
  }
 ]
}